Loss of acetaldehyde: 12 computed examples (gas phase, no zero-point energy; products apart; closed-shell steps only)

(barrier, reaction energy; kcal/mol)
CC(=O)CCC(=O)CB(O)O → C=CC(=O)CB(O)O.CC=O: 84 ± 1, 30 ± 1
COCCC(C)=O → C=COC.CC=O: 75 ± 1, 26 ± 1
CC(=O)CCCl → C=CCl.CC=O: 88 ± 1, 32 ± 1
CC(=O)C[SiH3] → C=[SiH2].CC=O: 73 ± 1, 50 ± 1
CCCC(C)=O → C=CC.CC=O: 79 ± 1, 30 ± 1
CC(=O)CS → C=S.CC=O: 77 ± 2, 32 ± 1
CC(=O)O[C@@H](C)O[C@H](C)Br → CC(=O)OC(C)Br.CC=O: 56 ± 1, 15 ± 1
CC(=O)CC(F)F → C=C(F)F.CC=O: 89 ± 1, 34 ± 1
C[C@@H](O)N[C@@H](CBr)[C@@H](C)F → CC=O.C[C@@H](F)[C@@H](N)CBr: 41 ± 1, 12 ± 1
CC(O)CC(=O)C=C=O → C=C(O)C=C=O.CC=O: 42 ± 1, 31 ± 1
CC(=O)CCF → C=CF.CC=O: 85 ± 1, 30 ± 1
C#C[C@@](S)(Br)[C@@H](C)O → C=C=C(S)Br.CC=O: 46 ± 1, 15 ± 1